Computed barriers and reaction energies (gas phase, electronic energies; relative to separate molecules; products apart, ions in contact; closed-shell steps only)

C/C=C\C(/C=C\[CH2:2]C)=[CH2:1] → C\C=C/C(=C/C=[CH:2]\C)[CH3:1] ([1,5] hydrogen shift): broken C2–H3; formed C1–H3; activation energy 36.2 ± 0.4 kcal/mol, reaction energy -5.2 ± 0.4 kcal/mol

C=C(/[CH:1]=C\[CH3:2])/[CH:3]=[CH:4]\CC → C=C1[C@H:1](C=[CH2:2])[C@@H:3]1[CH2:4]CC (rearrangement): broken C2–H5; formed C1–C3, C4–H5; activation energy 48.9 ± 0.4 kcal/mol, reaction energy +18.5 ± 0.4 kcal/mol

CC/C=C\C(/C=C\[CH3:2])=[CH2:1] → CC/C=C\C(=C/C=[CH2:2])[CH3:1] ([1,5] hydrogen shift): broken C2–H3; formed C1–H3; activation energy 63.2 ± 2.0 kcal/mol, reaction energy -4.7 ± 0.4 kcal/mol

---

CP1N[CH:3]1C#[N:4].CS[CH:1]=[C:2](F)F → CS[CH2:1][C:2](F)(F)[N:4]=C=[C:3]1NP1C (addition): broken C3–H5; formed C1–H5, C2–N4; activation energy 48.3 ± 0.8 kcal/mol, reaction energy +2.6 ± 0.8 kcal/mol

---

CCOC(=[CH2:1])[NH2:2].NC/C(=C\F)[SH:3] → CCOC([CH3:1])=[NH:2].NC/C(=C\F)[SH:3] (exchange): broken N2–H4, S3–H5; formed C1–H5, H4–S3; activation energy 14.0 ± 0.8 kcal/mol, reaction energy -12.2 ± 0.8 kcal/mol

CCO[C:2](N)=[CH2:1].NC/C([SH:3])=[CH:4]\F → CCO[C@H:2](N)[CH2:1][C@H:4](F)C(CN)=[S:3] (addition): broken S3–H5; formed C1–C4, C2–H5; activation energy 33.8 ± 0.9 kcal/mol, reaction energy -23.5 ± 0.8 kcal/mol

---

CCC1=CCB/[C:1]1=C\[NH2:2] → CCC1=CCB[CH:1]1C=[NH:2] ([1,3] hydrogen shift): broken N2–H3; formed C1–H3; activation energy 51.5 ± 0.6 kcal/mol, reaction energy +11.6 ± 0.6 kcal/mol

---

CS/C(=C/[NH2:3])[S:2][NH:1]C → CSC(C=[NH:3])=[S:2].C[NH2:1] (loss of methylamine): broken N1–S2, N3–H4; formed N1–H4; activation energy 27.7 ± 0.6 kcal/mol, reaction energy +8.7 ± 0.6 kcal/mol

CNS/[C:1](=C\[NH2:2])SC → CNS[CH:1](C=[NH:2])SC (rearrangement): broken N2–H3; formed C1–H3; activation energy 79.1 ± 0.6 kcal/mol, reaction energy +5.5 ± 0.6 kcal/mol

---

CC#COC1=NC(=[CH2:1])[CH2:2][S:3]1 → CC#COC(N=C1[CH2:1][CH2:2]1)=[S:3] ([1,5] shift of a group): broken C2–S3; formed C1–C2; activation energy 58.3 ± 0.7 kcal/mol, reaction energy +35.3 ± 0.7 kcal/mol

---

C=C(C)C[C:1]#[N+][CH2:2][O:3][CH3:4] → C=C(C)C[CH:1]=[N+]=[CH2:2].[O:3]=[CH2:4] (loss of formaldehyde): broken C2–O3, C4–H5; formed C1–H5; activation energy 32.2 ± 0.6 kcal/mol, reaction energy +11.8 ± 0.6 kcal/mol

CO[CH2:4][N+]#[C:2][CH2:1]C(C)=[CH2:3] → C/[O+]=[CH:4]\N=[CH:2]\[CH:1]=C(C)[CH3:3] (rearrangement): broken C1–H5, C4–H6; formed C2–H5, C3–H6; activation energy 61.4 ± 0.6 kcal/mol, reaction energy -16.3 ± 0.6 kcal/mol

---

CC/C(C#[C:2]Cl)=C/[CH3:1] → CCC(=C=[CH:2]Cl)C=[CH2:1] ([1,5] hydrogen shift): broken C1–H3; formed C2–H3; activation energy 46.5 ± 0.6 kcal/mol, reaction energy -4.0 ± 0.6 kcal/mol